Easiest reactions found, calculated (gas phase, electronic energies; products apart)

reaction, barrier, reaction energy (kcal/mol)
OC(O)(Cl)C(F)F>>Cl.O=C(O)C(F)F,31 ± 1,0 ± 1
OC(O)(Cl)C(F)F>>O.O=C(Cl)C(F)F,46 ± 1,+9 ± 1
OC(O)(Cl)C(F)F>>F.O=C(O)C(F)Cl,54 ± 1,0 ± 1
OC(O)(Cl)C(F)F>>O.OC(Cl)=C(F)F,92 ± 1,+34 ± 1
C=CC(P)/C(C)=N\C(=C)N=O>>C[C@]12N=C(N=O)CC[C@H]1[C@@H]2P,36 ± 2,-15 ± 1
CNOC#CC(C)(Cl)C(C)C>>C=N.CC(C)C(C)(Cl)C=C=O,16 ± 1,-51 ± 1
CNOC#CC(C)(Cl)C(C)C>>CNOC#CC(C)=C(C)C.Cl,44 ± 1,+13 ± 1
CNOC#CC(C)(Cl)C(C)C>>C=CC.CNOC=C=C(C)Cl,56 ± 1,+16 ± 1
CNOC#CC(C)(Cl)C(C)C>>CNOC1=C[C@](C)(Cl)[C@@H](C)C1,65 ± 2,-46 ± 1